Calculated reactions (gas phase, no zero-point energy; relative to separate molecules; machine-learned potential, ±3 kJ/mol)

C#[N+][O-].CCCS(=O)(=O)Cl
- CCCS(=O)(=O)O/N=C\Cl: activation energy 178 kJ/mol
- CCCS(=O)(=O)Cl.[C-]#[N+]O: activation energy 228 kJ/mol  (hydrogen shift, carried by another molecule)